Reactions found by calculation (gas phase, electronic energies; reactants and products apart; closed-shell steps only; machine-learned potential)

reactant: C[CH:1](ON)[C:2]1(C)C[CH2:3]1
product: C/[C:1](ON)=[C:2](/C)C[CH3:3]
bonds: broken C1–H4, C2–C3; formed C3–H4
barrier: 79.8 ± 2.1 kcal/mol
reaction energy: -6.0 ± 0.6 kcal/mol

---

reactant: O[c:1]1cco[cH:2]1.PCS/[CH:3]=C/[SH:4]
product: O[C@@:1]1([C@H:3](C=[S:4])SCP)C=CO[CH2:2]1
bonds: broken S4–H5; formed C1–C3, C2–H5
barrier: 20.7 ± 0.9 kcal/mol
reaction energy: -12.7 ± 0.9 kcal/mol

reactant: O[c:1]1cco[cH:2]1.PCS/[CH:3]=C/[SH:4]
product: O[C@@:1]1([C@@H:3](C=[S:4])SCP)C=CO[CH2:2]1
bonds: broken S4–H5; formed C1–C3, C2–H5
barrier: 20.9 ± 0.9 kcal/mol
reaction energy: -11.9 ± 0.8 kcal/mol

reactant: Oc1co[cH:2][cH:1]1.PCS/[CH:3]=C/[SH:4]
product: OC1=CO[C@H:2]([C@H:3](C=[S:4])SCP)[CH2:1]1
bonds: broken S4–H5; formed C1–H5, C2–C3
barrier: 28.3 ± 0.8 kcal/mol
reaction energy: -8.9 ± 0.8 kcal/mol

---

reactant: C[SH:3].FCC[O:1][CH3:2]
product: C[S:3][CH3:2].FCC[OH:1]
bonds: broken O1–C2, S3–H4; formed O1–H4, C2–S3
barrier: 66.4 ± 0.5 kcal/mol
reaction energy: -10.7 ± 0.5 kcal/mol

reactant: C[O:2][CH2:1]CF.C[SH:3]
product: C[OH:2].C[S:3][CH2:1]CF
bonds: broken C1–O2, S3–H4; formed C1–S3, O2–H4
barrier: 69.1 ± 0.5 kcal/mol
reaction energy: -7.5 ± 0.5 kcal/mol

reactant: COC[CH2:1]F.C[SH:2]
product: COC[CH:1](F)[S:2]C.[H:3][H:4]
bonds: broken C1–H3, S2–H4; formed C1–S2, H3–H4
barrier: 91.8 ± 2.1 kcal/mol
reaction energy: 11.8 ± 0.5 kcal/mol

reactant: C[O:2][CH2:1]CF.S[CH3:3]
product: C[OH:2].FC[CH2:1][CH2:3]S
bonds: broken C1–O2, C3–H4; formed C1–C3, O2–H4
barrier: 94.5 ± 2.1 kcal/mol
reaction energy: -9.4 ± 0.5 kcal/mol